Calculated barriers (gas phase, electronic energies; closed-shell steps only; from a machine-learned potential)

Reactions of CC(=O)c1cccnc1C(=O)OO
→ C=C([O-])C1C=CC=[N+]=C1C(=O)OO: barrier 87.5 ± 2.2 kcal/mol

Reactions of O=Cc1ccccn1
→ O=C=C1C=CCC=N1: barrier 91.0 ± 0.6 kcal/mol